Calculated reaction energies (gas phase, no zero-point energy; products apart; from a machine-learned potential, ±0.5 kcal/mol)

**F[C@]12C=C[C@H](CO1)C2**
  C=O.FC1=CC=CC1   ΔE = 21 kcal/mol  (retro-[4+2] cycloaddition)
  OCC1C=C=C(F)C1   ΔE = 60 kcal/mol
  C=CC1C=C(F)OC1   ΔE = 9 kcal/mol

---

**CCC(N=O)SC**
  C=S.CC/C=N/O   ΔE = 13 kcal/mol
  CC/C=[N+](\[O-])SC   ΔE = 3 kcal/mol  ([1,2] shift of a group)
  C=C.CS/C=N\O   ΔE = 15 kcal/mol  (loss of ethylene)
  C=C.CS/C=N/O   ΔE = 13 kcal/mol  (loss of ethylene)
  CCC([S-])[N+](C)=O   ΔE = 15 kcal/mol  ([1,3] shift of a group)
  CC/C(=N\O)SC   ΔE = -18 kcal/mol  ([1,3] hydrogen shift)
  CC/C(=N/O)SC   ΔE = -16 kcal/mol  ([1,3] hydrogen shift)

---

**C#CC1(C)NN=C=C1O**
  C#CC1(C)NN=CC1=O   ΔE = -65 kcal/mol  ([1,3] hydrogen shift)
  C=C=C(C)NN=C=C=O   ΔE = -28 kcal/mol